Calculated reactions (electronic energies, gas phase; relative to separate molecules; closed-shell steps only; from a machine-learned potential)

# COC(=O)/C=C/C(F)F.CP(C)C

| product | barrier (eV) | kind |
|---|---|---|
| CC(=O)/C=C/C(F)F.COP(C)C | 4.66 ± 0.04 |  |

---

# S=C=NC1=CC12CC2

| product | barrier (eV) | kind |
|---|---|---|
| S=C1N=C=CC12CC2 | 1.98 ± 0.03 | [1,3] shift of a group |
| S=C1CCC2=CC2=N1 | 2.22 ± 0.02 | [1,5] shift of a group |

---

# COC(=O)/C=C/c1ccco1.P

| product | barrier (eV) | kind |
|---|---|---|
| COC(=O)C(P)/C=C1\CC=CO1 | 1.92 ± 0.04 | addition |
| COC(=O)C(P)Cc1ccco1 | 2.19 ± 0.04 | addition |
| COC(=O)/C=C/[C@H]1OC=C[C@@H]1P | 2.41 ± 0.09 | addition |
| CO.O=C(P)/C=C/c1ccco1 | 2.71 ± 0.04 |  |